Calculated barriers for different R in [R]CC(=O)O with furan (addition) (electronic energies, gas phase; relative to separate molecules; lowest routes found; machine-learned potential)

R = 4-pyridyl: O=C(O)Cc1ccncc1.c1ccoc1 → O=C(Cc1ccncc1)OC1CC=CO1

barrier, kcal/mol
O=C(O)CF.c1ccoc1 → O=C(CF)OC1CC=CO1: 35.9 ± 0.7
O=C(O)CBr.c1ccoc1 → O=C(CBr)OC1CC=CO1: 36.0 ± 0.7
O=C(O)Cc1ccc(Cl)cc1.c1ccoc1 → O=C(Cc1ccc(Cl)cc1)OC1CC=CO1: 36.0 ± 1.1
O=C(O)Cc1ccncc1.c1ccoc1 → O=C(Cc1ccncc1)OC1CC=CO1: 36.3 ± 1.1
O=C(O)CB(O)O.c1ccoc1 → O=C(CB(O)O)OC1CC=CO1: 36.6 ± 0.8
CC(=O)CCC(=O)O.c1ccoc1 → CC(=O)CCC(=O)OC1CC=CO1: 37.5 ± 0.5
NCC(=O)O.c1ccoc1 → NCC(=O)OC1CC=CO1: 38.5 ± 0.7
CCCC(=O)O.c1ccoc1 → CCCC(=O)OC1CC=CO1: 39.2 ± 0.4
O=C(O)CCCO.c1ccoc1 → O=C(CCCO)OC1CC=CO1: 39.5 ± 0.5
CN(C)CC(=O)O.c1ccoc1 → CN(C)CC(=O)OC1CC=CO1: 40.8 ± 0.8